Calculated relative energies of isomers, eV (electronic energies, gas phase; best shapes found; machine-learned potential, ±0.018 eV)

C/C=C(F)/N=C/CO < C/C=C(\F)N/C=C/O < C/C=C(\F)NC1CO1
0.00, 0.45, 0.77

O=C1CC=NC1 < C1=COC=NC1 < OC1C=CN=C1 < C1=N[C@H]2C[C@H]2O1 < C1=N[C@@H]2O[C@@H]2C1 < C=C/N=C\C=O < C1=N[C@@H]2C[C@H]1O2
0.00, 0.47, 0.72, 0.89, 1.05, 1.16, 1.88